Easiest reactions found, calculated (gas phase, no zero-point energy; reactants and products apart; closed-shell steps only; machine-learned potential)

{"reactant": "CO/C=C/N(C)C.CP(C)C", "reactions_kj_mol": [{"product": "COCC(CP(C)C)N(C)C", "barrier": 275, "reaction_energy": -73, "error": 3, "type": "addition"}, {"product": "CN(C)/C=C/CP(C)C.CO", "barrier": 409, "reaction_energy": -35, "error": 3}]}

* * *

{"reactant": "N.O.O=C=CC(F)F", "reactions_kj_mol": [{"product": "N.OC(O)=CC(F)F", "barrier": 6, "reaction_energy": -58, "error": 2}]}

* * *

{"reactant": "O=C=CC1CC1.O=CO", "reactions_kj_mol": [{"product": "O=COC(=O)CC1CC1", "barrier": 55, "reaction_energy": -106, "error": 2, "type": "addition"}, {"product": "O=CO/C(O)=C/C1CC1", "barrier": 188, "reaction_energy": -35, "error": 2, "type": "addition"}, {"product": "O=C(C=C1CC1)C(O)O", "barrier": 235, "reaction_energy": 16, "error": 2, "type": "addition"}]}